Calculated reactions (gas phase, no zero-point energy; relative to separate molecules; closed-shell steps only)

reactant: C=CC(C)([PH2:1])[C:2]#CC=[O:3]
product: C=CC1(C)[PH:1][C:2]1=C=C[OH:3]
bonds: broken P1–H4; formed P1–C2, O3–H4
barrier: 1.94 ± 0.03 eV

reactant: CC(P)([CH:2]=[CH2:1])[C:3]#CC=[O:4]
product: C[C@]1(P)[C@@H:2]2[CH2:1][O:4]C=C=[C:3]12
bonds: formed C1–O4, C2–C3
barrier: 2.32 ± 0.03 eV

reactant: C=CC(C)([PH2:1])[C:2]#[C:3]C=O
product: C=CC1(C)[PH:1]/[C:2]1=[CH:3]/C=O
bonds: broken P1–H4; formed P1–C2, C3–H4
barrier: 3.06 ± 0.03 eV

reactant: C=CC(P)([CH3:1])[C:2]#CC=[O:3]
product: C=CC1(P)[CH2:1][C:2]1=C=C[OH:3]
bonds: broken C1–H4; formed C1–C2, O3–H4
barrier: 3.30 ± 0.03 eV

reactant: C=[CH:1]C(C)(P)[C:2]#CC=[O:3]
product: C=[C:1]1C(C)(P)[C:2]1=C=C[OH:3]
bonds: broken C1–H4; formed C1–C2, O3–H4
barrier: 3.49 ± 0.03 eV

---

reactant: C/C=C(C[CH:2]=[CH2:1])/C([NH2:3])=[CH:4]/C
product: C/C=C1\C[CH2:2][CH2:1][CH:4](C)C1=[NH:3]
bonds: broken N3–H5; formed C1–C4, C2–H5
barrier: 2.12 ± 0.03 eV

reactant: C=CCC(=C\C)/C([NH2:1])=[CH:2]/C
product: C=CC/C(=C\C)C(=[NH:1])[CH2:2]C
bonds: broken N1–H3; formed C2–H3
barrier: 2.92 ± 0.03 eV

---

reactant: O/[CH:1]=[C:2]1\CO1.O=c1so[n:4]c1C=[CH2:3]
product: O=C1SO[N:4]2C1=C[CH2:3][C@@:2]1(CO1)[C@H:1]2O
bonds: formed C1–N4, C2–C3
barrier: 0.88 ± 0.04 eV

reactant: C(/[OH:1])=[C:2]1/CO1.C=C[c:3]1c(=O)so[n:4]1
product: C=C[C@:3]1([C@:2]2(C=[O:1])CO2)C(=O)SO[NH:4]1
bonds: broken O1–H5; formed C2–C3, H5–N4
barrier: 1.01 ± 0.04 eV

reactant: C(/[OH:1])=[C:2]1/CO1.C=Cc1nos[c:3]1=[O:4]
product: C=CC1=NOS[C@@:3]1([C@:2]1(C=[O:1])CO1)[OH:4]
bonds: broken O1–H5; formed C2–C3, H5–O4
barrier: 1.02 ± 0.04 eV

reactant: C=[CH:3]c1c(=O)so[n:4]1.O/[CH:1]=[C:2]1\CO1
product: C=[C:3]=C1C(=O)SO[N:4]1[C@H:1](O)[C@H:2]1CO1
bonds: broken C3–H5; formed C1–N4, C2–H5
barrier: 2.26 ± 0.04 eV

---

reactant: NOC[C:1]1([NH2:2])C[O:3]1
product: NOC[C:1](C[OH:3])=[NH:2]
bonds: broken C1–O3, N2–H4; formed O3–H4
barrier: 1.29 ± 0.02 eV

reactant: NO[CH2:1][C:2]1(N)C[O:3]1
product: NO/[CH:1]=[C:2](\N)C[OH:3]
bonds: broken C1–H4, C2–O3; formed O3–H4
barrier: 1.77 ± 0.02 eV

reactant: NOC[C:1]1([NH2:2])[CH2:3][O:4]1
product: NOC[C:1]([CH2:3][NH2:2])=[O:4]
bonds: broken C1–N2, C3–O4; formed N2–C3
barrier: 2.80 ± 0.02 eV

reactant: NOC[C:1]1(N)[CH2:2][O:3]1
product: NOC/[C:1](N)=[CH:2]\[OH:3]
bonds: broken C1–O3, C2–H4; formed O3–H4
barrier: 3.08 ± 0.02 eV

---

reactant: CC(Br)O[CH:1]=[NH:2].C[CH:3](Cl)C1=[N:4]S1
product: C[C@@H](Br)O[C@H:1]([NH2:2])[N:4]1S/C1=[C:3](\C)Cl
bonds: broken C3–H5; formed C1–N4, N2–H5
barrier: 1.19 ± 0.04 eV

reactant: CC(Br)OC=[NH:1].CC(Cl)[C:2]1=[N:3]S1
product: C[C@@H](Br)O/C=[N:1]\[C@@:2]1([C@H](C)Cl)S[NH:3]1
bonds: broken N1–H4; formed N1–C2, H4–N3
barrier: 1.37 ± 0.04 eV

---

reactant: C1CC(=[S:1])[CH:2]([Br:3])C1
product: C1CC([S:1][Br:3])=[CH:2]C1
bonds: broken C2–Br3; formed S1–Br3
barrier: 1.93 ± 0.09 eV

reactant: Br[CH:2]1CCCC1=[S:1]
product: Br[C:2]1=C([SH:1])CCC1
bonds: broken C2–H3; formed S1–H3
barrier: 2.27 ± 0.02 eV

reactant: S=C1CC[CH2:1][CH:2]1[Br:3]
product: S=C1CC[CH:1]([Br:3])[CH2:2]1
bonds: broken C1–H4, C2–Br3; formed C1–Br3, C2–H4
barrier: 2.89 ± 0.02 eV

reactant: BrC1C(=[S:1])[CH2:2][CH2:3][CH2:4]1
product: BrC(C([SH:1])=[CH2:2])[CH:4]=[CH2:3]
bonds: broken C2–C3, C4–H5; formed S1–H5
barrier: 3.09 ± 0.09 eV

---

reactant: CN(OCO)[BH2:1].OC1=CC([NH2:2])C1
product: CN(OCO)[BH2-:1][NH2+:2]C1C=C(O)C1
bonds: formed B1–N2
barrier: 0.09 ± 0.04 eV

reactant: BN(OCO)[CH3:1].NC1C[C:3](O)=[CH:2]1
product: BN(OCO)[CH2:1][C@@:3]1(O)C[C@@H](N)[CH2:2]1
bonds: broken C1–H4; formed C1–C3, H4–C2
barrier: 3.56 ± 0.04 eV

---

reactant: CCCC(=[CH2:1])[O:2][NH:3][CH3:4]
product: CCCC([CH3:1])=[O:2].[NH:3]=[CH2:4]
bonds: broken O2–N3, C4–H5; formed C1–H5
barrier: 1.26 ± 0.03 eV

reactant: CCCC(=[CH2:1])[O:2][NH:3]C
product: CCCC([CH2:1][NH:3]C)=[O:2]
bonds: broken O2–N3; formed C1–N3
barrier: 1.56 ± 0.09 eV

reactant: CNOC(=[CH2:1])[CH2:2][CH2:3][CH3:4]
product: CNOC([CH3:1])=[CH2:2].[CH2:3]=[CH2:4]
bonds: broken C2–C3, C4–H5; formed C1–H5
barrier: 2.63 ± 0.02 eV

reactant: C=[C:1]([CH2:2]CC)[O:3]NC
product: C=[C:1]=[CH:2]CC.CN[OH:3]
bonds: broken C1–O3, C2–H4; formed O3–H4
barrier: 3.59 ± 0.02 eV

---

reactant: CC1C(=[CH2:1])C1=[O:2].CSN1C[CH2:3]N1
product: CSN1C[C@H:3]([O:2]C2=C([CH3:1])[C@@H]2C)N1
bonds: broken C3–H4; formed C1–H4, O2–C3
barrier: 2.33 ± 0.09 eV

---

reactant: O[C@H](CF)[SiH2][C@@H:2]([OH:1])[Cl:3]
product: OC(CF)[SiH2][CH:2]=[O:1].[ClH:3]
bonds: broken O1–H4, C2–Cl3; formed Cl3–H4
barrier: 1.47 ± 0.02 eV

reactant: O[C@@H](Cl)[SiH2][C@H:1]([OH:2])[CH2:3]F
product: F[CH3:3].OC(Cl)[SiH2][CH:1]=[O:2]
bonds: broken C1–C3, O2–H4; formed C3–H4
barrier: 3.80 ± 0.03 eV

---

reactant: CC1=C(N)[C@@:1](N)([CH3:2])[C@:3](C)(N)C1
product: C/C(C[CH:3](C)N)=C(\N)[C:1](N)=[CH2:2]
bonds: broken C1–C3, C2–H4; formed C3–H4
barrier: 4.53 ± 0.03 eV

---

reactant: CC([C:3]1(C)C[N:2]1C#[CH:1])=[CH2:4]
product: CC1=[C:3](C)C[N:2]=C=[CH:1][CH2:4]1
bonds: broken N2–C3; formed C1–C4
barrier: 0.70 ± 0.03 eV

reactant: C=C(C)[C:3]1([CH3:4])C[N:2]1C#[CH:1]
product: C=C(C)[C:3](C[N:2]=C=[CH2:1])=[CH2:4]
bonds: broken N2–C3, C4–H5; formed C1–H5
barrier: 1.18 ± 0.03 eV

reactant: C#C[N:1]1C[C:2]1(C(=C)C)[CH3:3]
product: C#C[NH:1]C[C:2](C(=C)C)=[CH2:3]
bonds: broken N1–C2, C3–H4; formed N1–H4
barrier: 2.39 ± 0.03 eV